Lowest calculated barriers found (gas phase, no zero-point energy; reactants and products apart; closed-shell steps only)

From CC(N=N)ON(C)C(=S)CF
* CC=O.CNC(=S)CF.N#N, barrier 40.5 ± 0.8 kcal/mol   ΔE -84.5 ± 0.8 kcal/mol
* C/N=C(/S)CF.CC(=O)N=N, barrier 44.5 ± 0.8 kcal/mol   ΔE -17.1 ± 0.8 kcal/mol
* C/C=N/NC([S-])(CF)[N+](C)=O, barrier 48.0 ± 0.8 kcal/mol   ΔE +18.9 ± 0.8 kcal/mol
* CC1NNS/C(=C/F)N(C)O1, barrier 50.6 ± 0.8 kcal/mol   ΔE +13.6 ± 0.8 kcal/mol

From B1C=N1
* B[N+]#[C-], barrier 48.1 ± 0.2 kcal/mol   ΔE -10.5 ± 0.2 kcal/mol
* B#[N+][CH2-], barrier 60.8 ± 0.2 kcal/mol   ΔE +33.4 ± 0.3 kcal/mol

From NB/C(N)=C\S.OCN/C=C\F
* NB[C@](N)(C=S)[C@@H](CF)NCO, barrier 13.5 ± 0.8 kcal/mol   ΔE -20.5 ± 0.8 kcal/mol
* NB[C@](N)(C=S)[C@H](F)CNCO, barrier 24.9 ± 0.9 kcal/mol   ΔE -20.1 ± 0.8 kcal/mol

From C=C1SC1(S)[SiH2]CS
* C=C(S)C(=S)[SiH2]CS, barrier 27.2 ± 2.1 kcal/mol   ΔE -7.9 ± 0.6 kcal/mol
* CC(=S)C(=S)[SiH2]CS, barrier 30.1 ± 0.6 kcal/mol   ΔE -10.2 ± 0.6 kcal/mol

From CCN(O)C(Cl)OC
* CC/N=C(\Cl)OC.O, barrier 65.4 ± 0.6 kcal/mol   ΔE -31.5 ± 0.6 kcal/mol
* CC/N=C(/Cl)OC.O, barrier 65.7 ± 0.6 kcal/mol   ΔE -25.1 ± 0.6 kcal/mol
* CCN(C)O.O=CCl, barrier 67.4 ± 0.6 kcal/mol   ΔE +4.7 ± 0.6 kcal/mol
* C/C=N\C(Cl)OC.O, barrier 70.0 ± 0.6 kcal/mol   ΔE -20.5 ± 0.6 kcal/mol
* C=C.COC(Cl)NO, barrier 82.5 ± 0.6 kcal/mol   ΔE +25.1 ± 0.6 kcal/mol
* C=NC(Cl)OC.CO, barrier 101.0 ± 0.6 kcal/mol   ΔE -2.0 ± 0.6 kcal/mol

From NC1=CCC1(N)O
* C=C/C(N)=C(\N)O, barrier 35.7 ± 0.5 kcal/mol   ΔE -12.4 ± 0.5 kcal/mol
* N.NC1=CCC1=O, barrier 39.6 ± 0.5 kcal/mol   ΔE +4.3 ± 0.5 kcal/mol
* N/C=C/CC(N)=O, barrier 48.7 ± 0.5 kcal/mol   ΔE -30.0 ± 0.5 kcal/mol
* N=C1CC=C1N.O, barrier 54.5 ± 0.5 kcal/mol   ΔE +9.9 ± 0.5 kcal/mol
* N[C@]12CC[C@@]1(N)O2, barrier 58.6 ± 0.5 kcal/mol   ΔE +13.3 ± 0.5 kcal/mol
* N=C=CCC(N)O, barrier 92.8 ± 0.5 kcal/mol   ΔE +2.9 ± 0.5 kcal/mol

From C#CNC(=N)Cl.CC(=S)/N=C\Cl
* CC(=S)NC(Cl)C=C=NC(=N)Cl, barrier 28.3 ± 0.8 kcal/mol   ΔE -37.3 ± 0.8 kcal/mol
* C/C(=N/CCl)SC#CNC(=N)Cl, barrier 34.4 ± 0.8 kcal/mol   ΔE -18.9 ± 0.8 kcal/mol
* C#CNC(Cl)NSC(=C)/N=C\Cl, barrier 48.1 ± 0.9 kcal/mol   ΔE +5.8 ± 0.8 kcal/mol

From S=C1OCO[C@H]2C[C@@H]12
* O=C1SCO[C@H]2C[C@@H]12, barrier 55.3 ± 0.6 kcal/mol   ΔE -9.5 ± 0.6 kcal/mol
* SC1=C2CC2OCO1, barrier 66.3 ± 0.6 kcal/mol   ΔE +31.3 ± 0.6 kcal/mol
* O=CO[C@H]1C[C@H]1C=S, barrier 66.6 ± 0.6 kcal/mol   ΔE -4.2 ± 0.6 kcal/mol
* S=C=CC1COCO1, barrier 69.5 ± 2.1 kcal/mol   ΔE +8.0 ± 0.6 kcal/mol
* C=C1COCOC1=S, barrier 73.2 ± 2.1 kcal/mol   ΔE -6.5 ± 0.6 kcal/mol
* S=C1C=CCOCO1, barrier 79.7 ± 0.6 kcal/mol   ΔE -6.7 ± 0.6 kcal/mol
* OCOC(=S)C1C=C1, barrier 82.1 ± 0.6 kcal/mol   ΔE +29.1 ± 0.6 kcal/mol

From OC1=NNC=CC1
* O=C1CC=CNN1, barrier 39.7 ± 0.5 kcal/mol   ΔE -1.0 ± 0.5 kcal/mol
* C=CC=N.N#CO, barrier 54.4 ± 0.5 kcal/mol   ΔE +24.1 ± 0.5 kcal/mol
* OC1=[NH+][N-]C=CC1, barrier 65.0 ± 0.5 kcal/mol   ΔE +28.2 ± 0.5 kcal/mol
* O[C@]12C[C@H]1CN=N2, barrier 68.2 ± 0.5 kcal/mol   ΔE +25.4 ± 0.5 kcal/mol
* C/C=C\NN=C=O, barrier 89.1 ± 0.5 kcal/mol   ΔE +19.6 ± 0.5 kcal/mol

From O=C1OCNCC1=S
* C=NCC(=S)C(=O)O, barrier 31.5 ± 0.6 kcal/mol   ΔE +5.4 ± 0.6 kcal/mol
* O=C=C(S)CNC=O, barrier 47.4 ± 0.6 kcal/mol   ΔE -0.5 ± 0.6 kcal/mol
* O=C1OCN2CC12S, barrier 47.5 ± 0.6 kcal/mol   ΔE +7.6 ± 0.6 kcal/mol
* O=C1SC12CNCO2, barrier 49.2 ± 0.6 kcal/mol   ΔE +14.1 ± 0.6 kcal/mol
* O=C1OCNC=C1S, barrier 58.2 ± 0.6 kcal/mol   ΔE -10.0 ± 0.6 kcal/mol
* C=C(S)C(=O)OC=N, barrier 63.4 ± 0.7 kcal/mol   ΔE +0.5 ± 0.6 kcal/mol

From C=C(N)[BH2-][OH+]C(C)N
* CC(=[NH2+])[BH2-]OC(C)N, barrier 16.0 ± 0.6 kcal/mol   ΔE -22.6 ± 0.6 kcal/mol
* C=C(N)[BH2-]OC(C)[NH3+], barrier 29.4 ± 0.6 kcal/mol   ΔE +3.5 ± 0.6 kcal/mol
* [CH-]=C([NH3+])[BH2-][OH+]C(C)N, barrier 72.3 ± 0.6 kcal/mol   ΔE +65.5 ± 0.6 kcal/mol
* C.C=C(N)[BH2-]OC=[NH2+], barrier 75.1 ± 0.6 kcal/mol   ΔE -2.2 ± 0.6 kcal/mol

From NOC1=CCOCN1
* C=CC(=N)ON.C=O, barrier 34.1 ± 0.6 kcal/mol   ΔE +16.5 ± 0.6 kcal/mol
* C=N/C(=C\CO)ON, barrier 62.5 ± 0.6 kcal/mol   ΔE +12.6 ± 0.6 kcal/mol
* NOC1=NCOCC1, barrier 78.5 ± 0.6 kcal/mol   ΔE -12.6 ± 0.6 kcal/mol